Computed reactions, easiest found (gas phase, electronic energies; products apart; closed-shell steps only)

C=CC1(C)CN(C)NC=N1

| product | reaction energy (kJ/mol) | barrier (kJ/mol) |
|---|---|---|
| CC1C2(C)C[N+]1(C)N=C[N-]2 | 58 ± 3 | 194 ± 3 |
| C=CC1(C)C[NH+](C)N=C[N-]1 | 59 ± 3 | 209 ± 3 |
| C=CC(C)(CN=C)NC=N | -43 ± 3 | 239 ± 3 |
| C=CC(C)(/C=N/C)NC=N | -62 ± 3 | 309 ± 3 |
| C=CC(C)(/C=N\C)NC=N | -24 ± 3 | 324 ± 3 |
| C[C@@H]1CN2C[C@@]1(C)N=CN2 | -84 ± 3 | 374 ± 3 |

CCC1C=CN=C1C

| product | reaction energy (kJ/mol) | barrier (kJ/mol) |
|---|---|---|
| CCC1=CC=NC1C | -6 ± 2 | 118 ± 2 |
| CCC1=C(C)N=CC1 | -4 ± 2 | 125 ± 2 |
| CCC1(C)C=CC=N1 | -1 ± 2 | 168 ± 2 |
| CCC1C=NC(C)=C1 | 4 ± 2 | 207 ± 2 |

C[C@@H]1O[C@@]1(S)NN

| product | reaction energy (kJ/mol) | barrier (kJ/mol) |
|---|---|---|
| CC(O)C(=S)NN | -127 ± 2 | 96 ± 2 |
| CC(O)/C(S)=N/N | -101 ± 2 | 99 ± 2 |
| C[C@@H]1O[C@@]1([S-])[NH2+]N | 67 ± 2 | 125 ± 2 |
| CC1O/C1=N\N.S | 78 ± 2 | 203 ± 2 |
| CC1O/C1=N/N.S | 93 ± 2 | 222 ± 2 |
| CCOC(=S)NN | -124 ± 2 | 240 ± 2 |
| C=CC(O)(S)NN | -30 ± 2 | 252 ± 2 |

C[C@@H]1C(=C=O)C[C@@H]1C

| product | reaction energy (kJ/mol) | barrier (kJ/mol) |
|---|---|---|
| C=CC(C)CC#CO | 107 ± 1 | 238 ± 1 |
| CC1=C(C=O)CC1C | -25 ± 1 | 331 ± 1 |
| C[C@@H]1C(C=O)=C[C@@H]1C | -8 ± 1 | 345 ± 1 |

CSC(=O)[C@@]1(F)ON[C@@H]1C

| product | reaction energy (kJ/mol) | barrier (kJ/mol) |
|---|---|---|
| CC=N.CSC(=O)C(=O)F | -144 ± 3 | 153 ± 9 |

CC#CC1C[NH+]1COC

| product | reaction energy (kJ/mol) | barrier (kJ/mol) |
|---|---|---|
| CC#C/C=[N+](/C)COC | -74 ± 3 | 262 ± 3 |
| C=[N+](CC#CC)COC | -34 ± 3 | 277 ± 3 |
| CC#CCC[NH+](C)C=O | -93 ± 3 | 400 ± 9 |

OC1CSCO1

| product | reaction energy (kJ/mol) | barrier (kJ/mol) |
|---|---|---|
| O=CCSCO | 26 ± 2 | 190 ± 2 |
| C1=CSCO1.O | 79 ± 2 | 291 ± 2 |
| O/C=C/SCO | 62 ± 2 | 301 ± 2 |
| CSCOC=O | -14 ± 2 | 335 ± 2 |
| C=S.O=CCO | 139 ± 2 | 341 ± 2 |
| O=C1CSCO1.[H][H] | 62 ± 2 | 361 ± 2 |

C[SiH2]B(CN)CCOCl

| product | reaction energy (kJ/mol) | barrier (kJ/mol) |
|---|---|---|
| C[SiH2]OCCB(Cl)CN | -442 ± 3 | 101 ± 9 |
| C[SiH]1OCCB1CN.Cl | -280 ± 3 | 214 ± 9 |

C=C1C=C(C)C(C)OC1

| product | reaction energy (kJ/mol) | barrier (kJ/mol) |
|---|---|---|
| CC1=CC(C)=C(C)OC1 | -16 ± 2 | 274 ± 2 |

COC(=O)/C=C/CS

| product | reaction energy (kJ/mol) | barrier (kJ/mol) |
|---|---|---|
| COC(=O)CC1CS1 | -7 ± 2 | 230 ± 2 |
| C=O.O=C=CCCS | 156 ± 2 | 299 ± 2 |
| CO.O=C=C=CCS | 235 ± 2 | 352 ± 2 |

C/C=C(\C)C=C=N

| product | reaction energy (kJ/mol) | barrier (kJ/mol) |
|---|---|---|
| CC1=CC(=N)C1C | -11 ± 2 | 145 ± 2 |
| CC/C(C)=C\C#N | -110 ± 2 | 163 ± 2 |
| C/C=C(\C)C1C=N1 | 86 ± 2 | 267 ± 2 |
| C=C/C(C)=C\C=N | -27 ± 2 | 289 ± 9 |
| CC1=C(C)C1C=N | 87 ± 2 | 294 ± 9 |
| C#CN.C=C=CC | 227 ± 2 | 337 ± 2 |
| C/C=C(\C)C#CN | 54 ± 2 | 353 ± 2 |

C=C1[C@@H](CO)[C@]1(CN)C[SiH3]

| product | reaction energy (kJ/mol) | barrier (kJ/mol) |
|---|---|---|
| C=N.CC1=C(C[SiH3])C1CO | 145 ± 3 | 272 ± 3 |
| C=C([C@@H](CN)C[SiH3])[C@H]1CO1 | 0 ± 3 | 324 ± 3 |
| C#C[C@@H](CO)[C@H](CN)C[SiH3] | 10 ± 3 | 344 ± 9 |